Calculated reactions (gas phase, no zero-point energy; relative to the pair in contact; machine-learned potential, ±4 kJ/mol)

Reactant: C=[O+]C.N=C=NCc1ccncc1
Product: C=O.C[NH+]=C=NCc1ccncc1
Barrier: 26 kJ/mol